Calculated reactions, lowest barriers found (electronic energies, gas phase; products apart; closed-shell steps only; machine-learned potential)

Reactions of C[C@H](CF)O[C@H](O)Br
1. Br.CC(CF)OC=O; barrier 17.5 ± 0.6 kcal/mol, ΔE = -1.6 ± 0.6 kcal/mol
2. CC(O)CF.O=CBr; barrier 47.8 ± 0.6 kcal/mol, ΔE = +9.3 ± 0.6 kcal/mol
3. CC(Br)CF.O=CO; barrier 51.9 ± 0.7 kcal/mol, ΔE = -7.1 ± 0.6 kcal/mol
4. C=CCF.OC(O)Br; barrier 70.8 ± 0.6 kcal/mol, ΔE = +20.0 ± 0.6 kcal/mol
5. C[C@H](F)CO[C@H](O)Br; barrier 72.8 ± 0.6 kcal/mol, ΔE = -0.5 ± 0.6 kcal/mol
Reactions of C=N[C@]1(O)C[C@H]2N=C2C1=O
1. C=NC(=O)C(=O)C1=NC1C; barrier 83.9 ± 0.7 kcal/mol, ΔE = -12.6 ± 0.7 kcal/mol
Reactions of C=C=C(C)C1=CPCC(=C)S1
1. C=C1CC(=S)CPC=C=C1C; barrier 42.4 ± 0.8 kcal/mol, ΔE = -2.8 ± 0.8 kcal/mol
2. C=C=C(C)C(=S)/C=P\CC=C; barrier 52.7 ± 2.1 kcal/mol, ΔE = +17.1 ± 0.8 kcal/mol
Reactions of O=CC[C@H]1C[C@H]1SS
1. CC(C=S=S)CC=O; barrier 50.1 ± 0.6 kcal/mol, ΔE = -1.4 ± 0.6 kcal/mol
2. O=C/C=C/CCSS; barrier 75.7 ± 0.6 kcal/mol, ΔE = -9.5 ± 0.6 kcal/mol
Reactions of NCC#CC(O)CO
1. C=O.NCC=C=CO; barrier 49.2 ± 0.6 kcal/mol, ΔE = +20.7 ± 0.6 kcal/mol
2. NC=C=C=CCO.O; barrier 68.1 ± 0.6 kcal/mol, ΔE = +15.0 ± 0.6 kcal/mol
3. C=C(O)C#CCN.O; barrier 73.6 ± 0.6 kcal/mol, ΔE = +7.0 ± 0.6 kcal/mol
4. NC/C=C1/OCC1O; barrier 79.2 ± 0.6 kcal/mol, ΔE = -8.7 ± 0.6 kcal/mol
5. C#CCN.O=CCO; barrier 84.5 ± 0.6 kcal/mol, ΔE = +15.7 ± 0.6 kcal/mol
Reactions of C=CC(C)(O)/N=C/C
1. C=CC(C)=O.CC=N; barrier 43.1 ± 0.6 kcal/mol, ΔE = +9.5 ± 0.6 kcal/mol
2. C/C=C(/C)O.CC#N; barrier 43.8 ± 0.6 kcal/mol, ΔE = -2.6 ± 0.6 kcal/mol
3. C=CNC(C)(O)C=C; barrier 69.6 ± 0.6 kcal/mol, ΔE = +4.2 ± 0.6 kcal/mol
4. C=CC(=C)/N=C/C.O; barrier 73.6 ± 0.6 kcal/mol, ΔE = +12.9 ± 0.6 kcal/mol
5. CC1=N[C@H](C)C[C@H]1O; barrier 80.5 ± 0.6 kcal/mol, ΔE = -17.7 ± 0.6 kcal/mol
6. C/C=N/C(C)=O.C=C; barrier 83.0 ± 0.6 kcal/mol, ΔE = +8.1 ± 0.6 kcal/mol
7. C.C=CC(=O)/N=C/C; barrier 84.9 ± 0.6 kcal/mol, ΔE = +3.7 ± 0.6 kcal/mol